Lowest calculated barriers found (electronic energies, gas phase; closed-shell steps only; machine-learned potential)

# NC1=C(F)CP1

| product | barrier (kJ/mol) | reaction energy (kJ/mol) | kind |
|---|---|---|---|
| C=C(F)C(N)=P | 114 ± 2 | +2 ± 2 | ring opening |
| N[C@H]1P2C[C@]12F | 246 ± 9 | +50 ± 2 |  |
| NC1=PCC1F | 263 ± 2 | -27 ± 2 |  |
| FC1=[C-][NH2+]PC1 | 303 ± 9 | +177 ± 2 | [1,2] shift of a group |
| NC1=C(CF)P1 | 344 ± 2 | +77 ± 2 |  |
| N=C=C(F)CP | 371 ± 2 | +89 ± 2 |  |

# CN[C@H]1C[C@H]1[C@@H](C)OC

| product | barrier (kJ/mol) | reaction energy (kJ/mol) | kind |
|---|---|---|---|
| C=C(CNC)C(C)OC | 269 ± 3 | -24 ± 3 |  |
| CN/C=C/CC(C)OC | 285 ± 9 | -44 ± 3 |  |
| CN/C(C)=C\C(C)OC | 299 ± 9 | -58 ± 3 |  |
| C=C(CC(C)OC)NC | 307 ± 3 | -53 ± 3 |  |
| CNC(C)/C=C(\C)OC | 333 ± 9 | -31 ± 3 |  |